Calculated barriers for different R in [R]COC with hydroxyborane (gas phase, electronic energies; reactants and products apart; closed-shell steps only; lowest routes found; ±3 kJ/mol)

R = methylsulfonyl: BO.COCS(C)(=O)=O → C.CS(=O)(=O)COBO

| R | barrier (kJ/mol) | reaction energy (kJ/mol) |
|---|---|---|
| methylsulfonyl | 224 | -227 |
| methylthio | 230 | -222 |
| tert-butyl | 231 | -229 |
| difluoromethyl | 244 | -224 |
| chloro | 245 | -216 |
| oxiranyl | 261 | -231 |